Lowest calculated barriers found (gas phase, no zero-point energy; products apart; ±3 kJ/mol)

reaction, barrier, reaction energy (kJ/mol)
CNN(C)C#CC(O)O >> C=N.CN=C=CC(O)O  143  -82
CNN(C)C#CC(O)O >> CNN(C)C#CC=O.O  195  +21
CNN(C)C#CC(O)O >> C#CN(C)NC.O=CO  253  -2
CNN(C)C#CC(O)O >> C=NC#CC(O)O.CN  291  -12